Calculated reactions (electronic energies, gas phase; ±0.6 kcal/mol)

Start: CC(CC=O)/C(N)=C/Cl

| product | barrier (kcal/mol) | kind |
|---|---|---|
| C[C@H]1C[C@H](O)N/C1=C\Cl | 38.2 |  |
| C[C@H]1C[C@H](O)[C@H](Cl)C1=N | 39.8 |  |
| C=COC(Cl)/C(N)=C\C | 56.7 | [3,3] sigmatropic shift |
| C[C@H]1C[C@@H](O)N/C1=C\Cl | 64.5 |  |
| C[C@H]1CCO[C@H](Cl)C1=N | 66.2 |  |
| C[C@H]1CCO[C@@H](Cl)C1=N | 66.3 |  |
| C=C(C)/C(N)=C/Cl.C=O | 71.2 | loss of formaldehyde |
| CC(C)/C(=C/Cl)NC=O | 88.2 |  |